Easiest reactions found, calculated (gas phase, electronic energies; products apart; closed-shell steps only; ±3 kJ/mol)

C=C(N)CCC(F)N(C)O

| product | reaction energy (kJ/mol) | barrier (kJ/mol) |
|---|---|---|
| C=C(N)CC/C(F)=N/C.O | -121 | 272 |
| C=NC(F)CCC(=C)N.O | -85 | 272 |
| C=C(N)CC/C(F)=N\C.O | -104 | 290 |